Isomers, calculated energies in kcal/mol (gas phase, electronic energies; best shapes found)

CC1C=CNP1  0.0
C=CC(C)P=N  15.5 ± 0.4
C[C@H]1[C@@H]2CNP12  17.0 ± 0.4
C=CC1CNP1  22.4 ± 0.4

C[C@@]12C[C@@H](C1)[C@@H](F)CO2  0.0
C=C(C)/C=C/C(F)CO  1.8 ± 0.6
C=C(C)/C=C\C(F)CO  5.6 ± 0.6
CC1=C[C@H]([C@@H](F)CO)C1  11.2 ± 0.6

NC(=O)CCC(F)(F)F  0.0
N=C(O)CCC(F)(F)F  12.2 ± 0.6
N/C(O)=C/CC(F)(F)F  22.5 ± 0.6

C=C(Br)/C=C/C(=N)SC  0.0
C=C1[C@H](C(=N)SC)[C@H]1Br  22.7 ± 0.6
C#CC(Br)/C=C(\N)SC  25.2 ± 0.6
CSC1=N[C@@]2(C)[C@H](Br)[C@@H]12  27.5 ± 0.6
C=C1/C(=C(\N)SC)C1Br  32.5 ± 0.6
CSC1=NC[C@@H]2[C@H](Br)[C@@H]12  60.4 ± 0.6

CSCC(F)C(=N)C(C)=O  0.0
CSC/C(F)=C(\N)C(C)=O  0.6 ± 0.7
C=C(O)C(=N)C(F)CSC  7.0 ± 0.7

CC1=N[C@H](N)[C@H](N)C(=O)C1  0.0
C=C1CC(=O)[C@@H](N)[C@@H](N)N1  5.3 ± 0.7
CC1=N[C@H](N)[C@H](N)C(O)=C1  8.1 ± 0.7
CC(=N)CC(=O)C(N)C=N  15.1 ± 0.7
C/C(CC=O)=N/C(N)=C\N  22.0 ± 0.7

C1C[C@H]2COC[C@H]2S1  0.0
C[C@H]1S[C@@H]2COC[C@H]12  12.4 ± 0.6
C=C[C@H]1COC[C@H]1S  20.7 ± 0.6
C=CC(=C)C(S)CO  26.0 ± 0.6
C=CC(CO)C(=C)S  28.5 ± 0.6
C=CCCOCC=S  38.6 ± 0.6

C=NC(=C)C(=O)C(O)=C(C)C  0.0
C=NC(=C)C1(O)C(=O)C1(C)C  29.4 ± 0.8
CC1(C)C(=O)C1(O)C1=NCC1  30.0 ± 0.8

C=C/C(C=N)=C\S  0.0
C=CC1=CSC1N  1.3 ± 0.5
C=CC1(C=N)CS1  1.4 ± 0.5
C=CC(C=N)C=S  7.3 ± 0.5

C=C=CC(=C=O)C=O  0.0
O=C=C1[C@H]2[C]O[C@@H]1C2  58.4 ± 2.0
O=C=C1C=C2CC1O2  76.6 ± 2.0